Computed reactant, transition state and product (gas phase, no zero-point energy; machine-learned potential, ±0.6 kcal/mol)

NC(N)(O)/C(Br)=C\F → N.NC(=O)/C(Br)=C\F (loss of ammonia)

14
reactant, positions in Å
N 1.0 -1.1 0.7
C 0.5 -0.1 -0.3
N 0.3 -0.9 -1.6
O 1.6 0.8 -0.6
C -0.7 0.8 0.1
Br -1.2 2.0 -1.2
C -1.3 0.8 1.2
F -1.1 -0.0 2.2
H 0.2 -1.6 1.0
H 1.4 -0.5 1.4
H -0.4 -0.4 -2.2
H -0.1 -1.8 -1.3
H 2.2 0.3 -1.1
H -2.2 1.4 1.4

14
transition state, 35.8 kcal/mol above the reactant
N 1.3 -0.7 0.5
C 0.4 -0.0 -0.6
N -0.1 -1.0 -1.4
O 1.4 0.7 -1.1
C -0.7 0.8 0.1
Br -1.4 2.2 -1.0
C -1.3 0.7 1.3
F -0.9 -0.3 2.2
H 1.3 -1.7 0.4
H 1.1 -0.4 1.5
H 0.2 -0.8 -2.4
H -1.1 -1.1 -1.4
H 2.0 -0.0 -0.2
H -2.1 1.3 1.7

14
product, -15.8 kcal/mol relative to the reactant
N 2.8 -1.0 0.7
C -0.2 0.4 -0.4
N -0.2 -0.6 0.5
O 0.9 0.8 -0.9
C -1.5 1.0 -0.8
Br -1.4 2.5 -1.9
C -2.7 0.6 -0.4
F -2.9 -0.5 0.4
H 3.4 -1.7 0.3
H 3.2 -0.5 1.5
H 0.7 -1.0 0.7
H -1.0 -1.0 0.8
H 2.6 -0.3 -0.0
H -3.6 1.0 -0.7

Changing bonds at start, saddle and product (Å; atoms numbered as listed): N1–C2 1.44, 1.56, 3.41; O4–H13 0.96, 1.36, 2.26; N1–H13 2.57, 1.20, 1.02


C=C(C)C1=C=C(Cl)SCN1 → C=C(C)C#CC(=S)Cl.C=N (retro-[4+2] cycloaddition)

18
reactant, positions in Å
C 1.5 -1.4 -1.3
C 1.2 -0.6 -0.2
C 2.3 -0.1 0.7
C -0.1 -0.2 0.1
C -0.5 0.2 1.3
C -1.3 1.3 1.6
Cl -2.0 1.7 3.1
S -1.9 2.1 0.1
C -2.3 0.6 -0.7
N -1.1 -0.3 -0.9
H 2.5 -1.7 -1.5
H 0.7 -1.9 -1.9
H 3.3 -0.5 0.4
H 2.1 -0.5 1.7
H 2.3 1.0 0.7
H -3.0 0.1 -0.1
H -2.7 0.8 -1.7
H -0.8 -0.4 -1.8

18
transition state, 32.1 kcal/mol above the reactant
C 1.3 -1.8 -0.8
C 1.3 -0.7 -0.0
C 2.5 -0.3 0.8
C 0.1 0.1 0.3
C -0.4 0.9 1.0
C -1.5 1.7 1.3
Cl -2.3 1.4 2.8
S -2.1 2.8 0.2
C -2.3 0.2 -1.1
N -1.1 -0.2 -1.2
H 2.2 -2.3 -1.0
H 0.4 -2.1 -1.4
H 3.4 -0.9 0.5
H 2.3 -0.4 1.8
H 2.7 0.8 0.6
H -2.9 -0.0 -0.2
H -2.8 0.7 -1.9
H -0.6 0.0 -2.0

18
product, 15.4 kcal/mol relative to the reactant
C 1.4 -1.2 -0.6
C 1.3 -0.6 0.7
C 2.2 -0.9 1.8
C 0.2 0.3 0.9
C -0.6 1.1 1.1
C -1.6 2.1 1.4
Cl -1.5 2.7 3.0
S -2.8 2.5 0.4
C -1.8 0.1 -2.3
N -0.9 -0.4 -3.0
H 2.2 -1.9 -0.7
H 0.7 -1.0 -1.4
H 2.9 -1.7 1.5
H 1.6 -1.3 2.7
H 2.7 -0.0 2.1
H -1.8 -0.0 -1.2
H -2.7 0.6 -2.7
H -1.1 -0.3 -4.0

Changing bonds at start, saddle and product (Å; atoms numbered as listed): C4–N10 1.37, 1.93, 4.12; S8–C9 1.84, 2.96, 3.76


CC(C)(C)C(=N)CCO → C=C(N)C(C)(C)C.C=O (loss of formaldehyde)

24
reactant, positions in Å
C 2.2 0.0 0.7
C 0.8 -0.5 0.2
C 0.6 -1.9 0.9
C 0.9 -0.7 -1.3
C -0.3 0.4 0.6
N -0.1 1.4 1.4
C -1.7 0.1 0.1
C -2.0 1.1 -1.1
O -1.9 2.4 -0.7
H 2.2 0.2 1.8
H 3.0 -0.7 0.4
H 2.4 1.0 0.3
H 1.4 -2.6 0.6
H -0.3 -2.3 0.6
H 0.6 -1.8 2.0
H 1.1 0.2 -1.8
H 1.7 -1.4 -1.5
H -0.0 -1.1 -1.7
H -0.9 1.9 1.6
H -2.4 0.3 0.9
H -1.8 -0.9 -0.3
H -1.3 0.9 -1.9
H -3.0 0.9 -1.4
H -1.0 2.7 -0.5

24
transition state, 44.0 kcal/mol above the reactant
C 2.0 0.2 0.6
C 0.8 -0.5 0.2
C 0.7 -1.9 0.9
C 0.8 -0.7 -1.3
C -0.5 0.2 0.7
N -0.3 1.4 1.3
C -1.8 -0.1 0.2
C -1.8 1.3 -1.2
O -1.2 2.4 -0.8
H 2.1 0.4 1.7
H 2.9 -0.4 0.3
H 2.1 1.2 0.1
H 1.6 -2.4 0.6
H -0.1 -2.5 0.6
H 0.7 -1.8 2.0
H 0.8 0.2 -1.9
H 1.7 -1.3 -1.6
H -0.1 -1.3 -1.7
H -1.2 1.7 1.7
H -2.6 0.3 0.8
H -1.9 -1.0 -0.3
H -1.4 0.7 -2.0
H -2.9 1.4 -1.2
H -0.4 2.1 0.3

24
product, 20.0 kcal/mol relative to the reactant
C 2.0 0.2 0.6
C 0.8 -0.6 0.2
C 0.8 -1.9 0.9
C 0.7 -0.7 -1.3
C -0.5 0.1 0.7
N -0.4 1.3 1.4
C -1.7 -0.4 0.5
C -2.0 1.8 -1.6
O -1.3 2.7 -1.2
H 2.1 0.4 1.6
H 2.9 -0.4 0.3
H 2.1 1.2 0.1
H 1.8 -2.5 0.6
H -0.0 -2.6 0.6
H 0.9 -1.8 2.0
H 0.7 0.2 -1.8
H 1.6 -1.3 -1.6
H -0.1 -1.3 -1.6
H -1.2 1.9 1.4
H -2.6 0.1 0.8
H -1.9 -1.4 0.1
H -1.6 1.1 -2.3
H -3.1 1.7 -1.3
H 0.4 1.9 1.0

Changing bonds at start, saddle and product (Å; atoms numbered as listed): C7–C8 1.53, 1.97, 3.06; O9–H24 0.96, 1.39, 2.90; N6–H24 2.50, 1.16, 1.01